Calculated reactions, lowest barriers found (electronic energies, gas phase; reactants and products apart; closed-shell steps only)

Reactions of N/C(O)=N\N=C=O

| product | barrier (kcal/mol) | reaction energy (kcal/mol) |
|---|---|---|
| NC(=O)NN=C=O | 36.2 ± 0.5 | -7.0 ± 0.5 |
| O=C1N=NC(O)N1 | 80.1 ± 0.5 | 6.0 ± 0.5 |

* * *

Reactions of O=CCOC#CO

| product | barrier (kcal/mol) | reaction energy (kcal/mol) |
|---|---|---|
| C=COC(O)=C=O | 28.2 ± 0.3 | -23.1 ± 0.3 |
| OC#CO/C=C/O | 70.9 ± 0.3 | 9.4 ± 0.3 |

* * *

Reactions of OC1=CC(F)CN1

| product | barrier (kcal/mol) | reaction energy (kcal/mol) |
|---|---|---|
| F.Oc1ccc[nH]1 | 35.0 ± 0.5 | -3.7 ± 0.5 |
| F.OC1=NCC=C1 | 41.8 ± 0.5 | -2.1 ± 0.5 |
| [O-]C1=CC(F)C[NH2+]1 | 43.9 ± 0.5 | 11.4 ± 0.5 |
| O=C1CC(F)CN1 | 51.2 ± 0.5 | -23.2 ± 0.5 |
| OC1=NCC(F)=C1.[H][H] | 71.8 ± 0.5 | 22.4 ± 0.5 |
| OC1=NCC(F)C1 | 75.1 ± 0.5 | -12.3 ± 0.5 |
| [OH2+]C1=CC(F)C[N-]1 | 77.1 ± 0.5 | 72.1 ± 0.5 |
| C=[NH+][C-](O)/C=C/F | 79.6 ± 2.1 | 50.8 ± 0.5 |

* * *

Reactions of C=C(C)/C(N)=C(/C)CO

| product | barrier (kcal/mol) | reaction energy (kcal/mol) |
|---|---|---|
| C=C(C)/C(N)=C/C.C=O | 62.2 ± 0.7 | 17.3 ± 0.6 |
| C/C(CO)=C1\NC1(C)C | 72.6 ± 0.7 | 19.0 ± 0.6 |

* * *

Reactions of CBNC1=CC1.FC1=COCN1

| product | barrier (kcal/mol) | reaction energy (kcal/mol) |
|---|---|---|
| CBNC1(C2OCN=C2F)CC1 | 16.2 ± 0.8 | -68.0 ± 0.8 |
| CBN[C@@H]1C[C@H]1[C@@H]1OCN=C1F | 20.2 ± 0.8 | -66.2 ± 0.8 |

* * *

Reactions of CC[C@@H](F)[C@H](S)CO

| product | barrier (kcal/mol) | reaction energy (kcal/mol) |
|---|---|---|
| CC/C=C(/S)CO.F | 64.8 ± 0.6 | 15.6 ± 0.6 |
| C=C(S)C(F)CC.O | 70.5 ± 0.6 | 12.7 ± 0.6 |
| CCC(F)/C=C/O.S | 77.4 ± 0.6 | 18.5 ± 0.6 |
| CC[C@@H](CO)[C@@H](F)S | 94.1 ± 0.6 | 4.1 ± 0.6 |

* * *

Reactions of C/[O+]=C/CCC1CO1

| product | barrier (kcal/mol) | reaction energy (kcal/mol) |
|---|---|---|
| C=C[O+](C)CC1CO1 | 53.2 ± 0.3 | 21.5 ± 0.3 |
| C/[O+]=C/CCC(C)=O | 61.0 ± 2.0 | -29.3 ± 0.3 |
| C[OH+]/C=C/CC1CO1 | 66.8 ± 0.3 | 17.1 ± 0.3 |

* * *

Reactions of C=C1NCCN=C1N

| product | barrier (kcal/mol) | reaction energy (kcal/mol) |
|---|---|---|
| C=C1NCCNC1=N | 46.5 ± 0.6 | 3.1 ± 0.6 |
| CC1=[NH+]CCN=C1[NH-] | 48.4 ± 0.6 | 30.8 ± 0.6 |
| CC1=C(N)N=CCN1 | 60.5 ± 0.6 | 6.7 ± 0.6 |
| C=C1[NH2+]CC=N[C-]1N | 71.3 ± 0.6 | 57.8 ± 0.6 |
| C=C1C(N)=NC2CN12.[H][H] | 87.0 ± 0.6 | 45.2 ± 0.6 |
| C=CNCCN=C=N | 90.8 ± 0.6 | 22.6 ± 0.6 |
| C=NC(=C)C(N)N=C | 96.1 ± 0.6 | 33.8 ± 0.6 |
| C=NC(=C)/C(N)=N\C | 108.1 ± 0.6 | 22.5 ± 0.6 |